Calculated reactions (gas phase, electronic energies; relative to separate molecules; ±4 kJ/mol)

Reactant: C/C(F)=C/CO.N=C1CC1O
Product: C[C@@](F)(CCO)O[C@@H]1CC1=N
Barrier: 183 kJ/mol

Reactant: C/C(F)=C/CO.N=C1CC1O
Product: C[C@@](F)(CCO)NC1=C[C@H]1O
Barrier: 203 kJ/mol

Reactant: C/C(F)=C/CO.N=C1CC1O
Product: C[C@@H](F)[C@H](CO)O[C@@H]1CC1=N
Barrier: 213 kJ/mol

Reactant: NC(=O)CC(=O)F.c1c[nH]cn1
Product: N/C(=C/C(=O)F)OC1CN=CN1
Barrier: 185 kJ/mol

Reactant: NC(=O)CC(=O)F.c1c[nH]cn1
Product: NC(=O)CC(O)(F)C1N=CC=N1
Barrier: 187 kJ/mol

Reactant: NC(=O)CC(=O)F.c1c[nH]cn1
Product: NC(O)(CC(=O)F)n1ccnc1
Barrier: 199 kJ/mol

Reactant: NC(=O)CC(=O)F.c1c[nH]cn1
Product: NC(=O)/C=C(\F)OC1CN=CN1
Barrier: 207 kJ/mol

Reactant: NC(=O)CC(=O)F.c1c[nH]cn1
Product: NC(=O)CC(O)(F)n1ccnc1
Barrier: 223 kJ/mol

Reactant: CS(=O)CC(=O)F.F
Product: CS(=O)CC(O)(F)F
Barrier: 161 kJ/mol

Reactant: CC1(N=O)CO1.NC1=C(CS)C1
Product: C[C@@]1(NO[C@@]2(CS)CC2=N)CO1
Barrier: 124 kJ/mol